Calculated reactions, lowest barriers found (gas phase, electronic energies; products apart; machine-learned potential, ±0.6 kcal/mol)

reaction, reaction energy, barrier (kcal/mol)
C[C@@H]1C2=C(CC2)[C@H]1C>>C/C=C1\CC\C1=C/C  -42  26
C[C@@H]1C2=C(CC2)[C@H]1C>>C=C1C(=C)[C@@H](C)[C@@H]1C  -41  28
C[C@@H]1C2=C(CC2)[C@H]1C>>C/C=C1/CC/C1=C/C  -39  34
C[C@@H]1NC[C@@](F)(Cl)O1>>C/C=N\CC(=O)F.Cl  11  26
C[C@@H]1NC[C@@](F)(Cl)O1>>CC1NC=C(F)O1.Cl  29  43
C[C@@H]1NC[C@@](F)(Cl)O1>>C=CNCC(O)(F)Cl  12  45
C[C@@H]1NC[C@@](F)(Cl)O1>>CC1NC=C(Cl)O1.F  25  59
C[C@@H]1NC[C@@](F)(Cl)O1>>C=COC(F)(Cl)CN  22  77
CCC(C)=C=C(C#CF)OC>>C=O.CCC(C)C#CC#CF  9  52
CCC(C)=C=C(C#CF)OC>>CCC#CC(=C=C(C)F)OC  -19  80